Easiest reactions found, calculated (gas phase, no zero-point energy; reactants and products apart; machine-learned potential)

CC(C)(C)CN=C=N.N

| product | barrier (eV) | reaction energy (eV) | kind |
|---|---|---|---|
| CC(C)(C)CN=C(N)N | 1.39 ± 0.03 | -1.00 ± 0.03 | addition |

CPCC#CCN

| product | barrier (eV) | reaction energy (eV) | kind |
|---|---|---|---|
| C=C=CCN.C=P | 2.00 ± 0.02 | 1.30 ± 0.02 |  |
| C=C=C(CN)PC | 2.37 ± 0.02 | -0.09 ± 0.02 | [1,3] shift of a group |
| CP1C/C1=C\CN | 2.55 ± 0.09 | -0.28 ± 0.02 |  |
| CPC=C=[C-]C[NH3+] | 2.59 ± 0.02 | 2.29 ± 0.02 | [1,5] hydrogen shift |
| C#CCPC.C=N | 3.47 ± 0.02 | 1.01 ± 0.02 |  |
| CPC/C=C1\CN1 | 3.85 ± 0.09 | 0.34 ± 0.02 |  |

NCC1=C(N)CCCC1

| product | barrier (eV) | reaction energy (eV) | kind |
|---|---|---|---|
| C=C1CCCCC1=N.N | 1.70 ± 0.03 | 0.54 ± 0.03 | loss of ammonia |
| N=C1CCCCC1CN | 2.40 ± 0.03 | -0.10 ± 0.03 |  |
| C=C.C=C(N)C(=C)CN | 2.93 ± 0.03 | 2.01 ± 0.03 | retro-[4+2] cycloaddition |
| C=C1CCCC=C1N.N | 3.31 ± 0.03 | 0.52 ± 0.03 | loss of ammonia |
| N[C@@H]1CCCC[C@]12CN2 | 3.82 ± 0.03 | 0.59 ± 0.03 |  |
| C=CCC(N)C(=C)CN | 3.88 ± 0.03 | 1.26 ± 0.03 |  |